Calculated reactions, lowest barriers found (gas phase, no zero-point energy; reactants and products apart; closed-shell steps only)

C/N=N/C(C)=N.CCC1N=C1P

| product | reaction energy (eV) | barrier (eV) | kind |
|---|---|---|---|
| CCC1N=C1P[NH+](C)/N=C(/C)[NH-] | -0.50 ± 0.04 | 0.99 ± 0.04 | addition |
| CCC1=N[C@@]1(P)[C@@](C)(N)/N=N/C | -0.90 ± 0.04 | 1.73 ± 0.04 | addition |

C/C=C(\O)N=S.O=CC1CNO1

| product | reaction energy (eV) | barrier (eV) | kind |
|---|---|---|---|
| C[C@@H]1O[C@H]([C@@H]2CNO2)SN=C1O | -1.80 ± 0.09 | 0.34 ± 0.09 | [4+2] cycloaddition |
| C[C@@H](C(=O)[C@H]1CNO1)/C(O)=N\S | -1.85 ± 0.09 | 0.84 ± 0.09 | addition |
| C[C@@H](C(=O)N=S)[C@H](O)[C@H]1CNO1 | -0.84 ± 0.09 | 0.92 ± 0.09 | addition |
| C[C@@H](/C(O)=N\S)[C@]1(C=O)CNO1 | -1.67 ± 0.09 | 1.12 ± 0.09 | addition |
| C[C@@H](/C(O)=N\S)[C@@H]1NO[C@@H]1C=O | -1.51 ± 0.09 | 1.56 ± 0.09 | addition |
| C=C[C@@](O)(N=S)[C@@H](O)[C@H]1CNO1 | -0.17 ± 0.09 | 1.58 ± 0.09 | addition |

C=C(CC)CC#CN

| product | reaction energy (eV) | barrier (eV) | kind |
|---|---|---|---|
| CCC1(C)CC1=C=N | 0.08 ± 0.02 | 2.14 ± 0.02 |  |
| C=C(/C=C\[C]N)CC | 0.54 ± 0.02 | 2.69 ± 0.02 | [1,2] hydrogen shift |
| CCC1=CC(N)=CC1 | -1.71 ± 0.02 | 3.22 ± 0.02 |  |
| C=C(CC)CC=C=N | -0.49 ± 0.02 | 3.26 ± 0.03 |  |

N[C@@H]1C=CC[C@H]2NCN[C@H]12

| product | reaction energy (eV) | barrier (eV) | kind |
|---|---|---|---|
| C1=C[C@H]2NCN[C@@H]2C=C1.N | 0.78 ± 0.03 | 2.78 ± 0.03 | loss of ammonia |
| C=N[C@@H]1[C@H](N)C=CC[C@H]1N | 0.22 ± 0.03 | 2.97 ± 0.03 |  |
| N[C@@H]1C=CC[C-]2NC[NH2+][C@@H]21 | 2.82 ± 0.03 | 3.43 ± 0.03 | hydrogen shift |
| C1N[C@@H]2[C@@H]3N[C@@H]3CC[C@H]2N1 | 0.58 ± 0.03 | 3.60 ± 0.03 |  |
| NC1/C=C\CCNC/N=C\1 | 0.88 ± 0.03 | 5.13 ± 0.03 |  |

CN[Si](C)(C=N)COC

| product | reaction energy (eV) | barrier (eV) | kind |
|---|---|---|---|
| CC[Si](C=N)(NC)OC | -1.60 ± 0.03 | 2.98 ± 0.03 |  |
| C.C/N=[Si](/C=N)COC | 2.16 ± 0.03 | 3.67 ± 0.03 | loss of methane |

C[C@@H]1C[C@H]1C=C=S

| product | reaction energy (eV) | barrier (eV) | kind |
|---|---|---|---|
| CC1C=CC(=S)C1 | -1.48 ± 0.02 | 2.12 ± 0.02 | [1,3] shift of a group |
| C[C@@H]1C[C@H]1C#CS | 0.49 ± 0.02 | 2.35 ± 0.02 |  |
| C/C=C/C=C\C=S | -0.68 ± 0.02 | 2.66 ± 0.09 |  |
| C#CS.CC1=CC1 | 2.77 ± 0.02 | 3.31 ± 0.02 |  |
| C#CS.CC1C=C1 | 2.92 ± 0.02 | 3.34 ± 0.02 |  |